Computed barriers for different R in [R]C1CS1 with methanethiolate (gas phase, electronic energies; relative to the pair in contact; lowest routes found; machine-learned potential, ±0.5 kcal/mol)

R = aminomethyl: C[S-].NCC1CS1 → CSC(CN)C[S-]

barrier relative to R = H, reaction energy (kcal/mol)
R = ethynyl, +1, -16
R = formyl, -3, -16
R = trifluoromethoxy, +5, -18
R = trimethylsilyl, +1, -13
R = 4-cyanophenyl, +1, -15
R = ethyl, +2, -17
R = 2-thienyl, +3, -17
R = isopropenyl, +2, -15
R = bromo, +5, -25
R = propargyl, +5, -17
R = chloromethyl, +4, -17
R = tert-butyl, +8, -11
R = isopropyl, +3, -16
R = chloro, +6, -21
R = 4-pyridyl, +1, -16
R = aminomethyl, +5, -15
R = H, 0, -18
R = methoxycarbonyl, -3, -18
R = hydroxymethyl, 0, -23
R = methyl, +2, -17
(R = H: 6 kcal/mol)